Calculated reactions, lowest barriers found (gas phase, electronic energies; relative to separate molecules; from a machine-learned potential, ±0.03 eV)

Reactions of C=C/C=C/OC.N#CCO

| product | barrier (eV) | reaction energy (eV) | kind |
|---|---|---|---|
| COC1C=CCC(CO)=N1 | 1.14 | -1.21 | [4+2] cycloaddition |
| CO/C=C/C(C)OCC#N | 2.08 | -0.67 | addition |
| COC=C=CC/N=C/CO | 2.49 | +0.54 | addition |
| COC/C=C\COCC#N | 2.54 | -0.22 | addition |
| CO/C=C/CCOCC#N | 2.56 | -0.43 | addition |
| COC/C=C/COCC#N | 3.24 | -0.31 | addition |